Computed reactions and their energies (electronic energies, gas phase; reactants and products apart; closed-shell steps only)

Start: C/N=C/CC1NO1
  C/N=C/CNC=O   reaction energy -60.4 ± 0.5 kcal/mol

* * *

Start: C#CCC1CS1.C=C/C=C/OC
  CO[C@@H]1C=CCC=C1C[C@H]1CS1   reaction energy -54.6 ± 0.8 kcal/mol  ([4+2] cycloaddition)

* * *

Start: CC1CS1.[SiH4]
  CC(C)S[SiH3]   reaction energy -42.3 ± 0.3 kcal/mol
  C[C@@H]1S[C@H]1[SiH3].[H][H]   reaction energy 3.8 ± 0.3 kcal/mol

* * *

Start: CBC.CC#CC1CS1
  CB/C(C)=C(\C)C1CS1   reaction energy -37.2 ± 0.6 kcal/mol
  CBC(=C(C)C)C1CS1   reaction energy -37.4 ± 0.6 kcal/mol

* * *

Start: C=C(S)C1CCCO1
  CC(=S)C1CCCO1   reaction energy -3.5 ± 0.6 kcal/mol  ([1,3] hydrogen shift)
  C[C@@]1(S)[C@@H]2CC[C@H]1O2   reaction energy 10.1 ± 0.6 kcal/mol
  C=C(S)/C=C\CCO   reaction energy 11.4 ± 0.6 kcal/mol
  C=CCC(O)C(=C)S   reaction energy 10.5 ± 0.6 kcal/mol

* * *

Start: CC1(N)CCCC1
  CC1=CCCC1.N   reaction energy 12.8 ± 0.5 kcal/mol  (loss of ammonia)
  C=C1CCCC1.N   reaction energy 16.3 ± 0.5 kcal/mol  (loss of ammonia)
  CC1([NH3+])[CH-]CCC1   reaction energy 81.8 ± 0.5 kcal/mol  ([1,3] hydrogen shift)
  CCCCC(C)=N   reaction energy 7.8 ± 0.5 kcal/mol
  C=CCC[C-](C)[NH3+]   reaction energy 82.0 ± 0.5 kcal/mol
  C.NC1=CCCC1   reaction energy 14.9 ± 0.5 kcal/mol  (loss of methane)

* * *

Start: FC(F)(F)c1ccc(C2CS2)cc1.c1ccoc1
  FC(F)(F)[C@]12C=C[C@]([C@@H]3CS3)(C=C1)[C@H]1C=CO[C@H]12   reaction energy 14.0 ± 1.3 kcal/mol  ([4+2] cycloaddition)

* * *

Start: NC/C=C/ON
  N.NCC=C=O   reaction energy -32.3 ± 0.4 kcal/mol  (loss of ammonia)

* * *

Start: CO/N=C(/O)P.O=CC1OO1
  CON(C(O)=P)C(O)C1OO1   reaction energy -8.4 ± 0.8 kcal/mol  (addition)
  CON(C(=O)P)C(O)C1OO1   reaction energy -23.9 ± 0.8 kcal/mol

* * *

Start: O=C[C@@H]1CC[C@H]1CCl
  O/C=C/CC/C=C\Cl   reaction energy 6.8 ± 0.6 kcal/mol
  O/C=C/CC/C=C/Cl   reaction energy 7.8 ± 0.6 kcal/mol

* * *

Start: BO.SC1CS1
  C=CS.OBS   reaction energy -27.5 ± 0.4 kcal/mol
  OBSC1CS1.[H][H]   reaction energy -13.9 ± 0.4 kcal/mol
  OBSCCS   reaction energy -50.7 ± 0.4 kcal/mol
  OBC1(S)CS1.[H][H]   reaction energy -4.9 ± 0.4 kcal/mol
  OB[C@@H]1S[C@H]1S.[H][H]   reaction energy -1.4 ± 0.4 kcal/mol

* * *

Start: CC(=C=O)C(N)(F)C=N
  CC(=C=O)C(=N)C=N.F   reaction energy 9.1 ± 0.6 kcal/mol  (loss of hydrogen fluoride)
  CC#CO.N=CC(=N)F   reaction energy 49.7 ± 0.6 kcal/mol
  C#N.C/C(C=O)=C(\N)F   reaction energy 4.5 ± 0.6 kcal/mol  (loss of hydrogen cyanide)
  C[C@@H]1C(=O)N=C[C@@]1(N)F   reaction energy -23.7 ± 0.6 kcal/mol
  C[C@@H]1C(=O)N=C[C@]1(N)F   reaction energy -23.4 ± 0.6 kcal/mol
  CC1=C(O)NC1(F)C=N   reaction energy 17.2 ± 0.6 kcal/mol
  CC=C=O.N=CC(=N)F   reaction energy 20.7 ± 0.7 kcal/mol